Easiest reactions found, calculated (gas phase, electronic energies; relative to separate molecules; products apart, ions in contact; closed-shell steps only)

Start: COOCC(=N)Br

| product | barrier (kcal/mol) | reaction energy (kcal/mol) |
|---|---|---|
| CO.N=C(Br)C=O | 41.5 ± 2.1 | -45.4 ± 0.5 |
| Br.COOCC#N | 45.3 ± 0.5 | +7.3 ± 0.5 |
| Br.COOC=C=N | 49.7 ± 0.5 | +36.1 ± 0.5 |
| C=O.C[O-].[NH+]#CBr | 57.7 ± 2.1 | +45.9 ± 2.1 |

Start: C=C=COC(C)(C)C

| product | barrier (kcal/mol) | reaction energy (kcal/mol) |
|---|---|---|
| C=C(C)C.C=CC=O | 43.3 ± 0.4 | -8.0 ± 0.3 |
| C=C(C=O)C(C)(C)C | 66.6 ± 0.3 | -32.9 ± 0.3 |
| C#CCOC(C)(C)C | 69.7 ± 0.3 | +3.1 ± 0.3 |

Start: COCc1ccc(SC)s1

| product | barrier (kcal/mol) | reaction energy (kcal/mol) |
|---|---|---|
| C=C1CC=C(SC)S1.C=O | 59.0 ± 0.7 | +27.4 ± 0.7 |
| CSC1C=CC2(COC2)S1 | 85.9 ± 0.7 | +21.0 ± 0.7 |
| COC[C@H]1C=C[C@]2(CS2)S1 | 86.5 ± 0.7 | +16.0 ± 0.7 |

Start: C=CC(=N)C1(CC)SC1=S

| product | barrier (kcal/mol) | reaction energy (kcal/mol) |
|---|---|---|
| C=CC#N.CCC(S)=C=S | 42.6 ± 0.8 | +18.0 ± 0.7 |
| C=CC(=N)/C(=C/C)C(=S)S | 46.9 ± 0.7 | -1.5 ± 0.7 |

Start: CNC(=N)CC(C)N

| product | barrier (kcal/mol) | reaction energy (kcal/mol) |
|---|---|---|
| C=C(N)NC.CC=N | 47.4 ± 0.6 | +29.6 ± 0.6 |
| CN[C@]1(N)C[C@@H](C)N1 | 55.0 ± 0.6 | +18.8 ± 0.6 |
| C=C(N)NC.C=CN | 63.8 ± 0.6 | +32.6 ± 0.6 |
| C[NH2+]/C([NH-])=C/C(C)N | 77.8 ± 0.6 | +50.7 ± 0.6 |
| CC(C)N.CN=C=N | 99.7 ± 0.6 | +25.4 ± 0.6 |

Start: CC/C(CCO)=C(\Br)OC

| product | barrier (kcal/mol) | reaction energy (kcal/mol) |
|---|---|---|
| CC[C@H]1CCO[C@@]1(Br)OC | 64.3 ± 0.7 | -20.4 ± 0.7 |
| CC[C@]1([C@H](Br)OC)CCO1 | 72.3 ± 0.7 | +2.5 ± 0.7 |
| CC/C(=C/OCBr)CCO | 79.0 ± 2.1 | -1.1 ± 0.7 |
| C=O.CC/C(C)=C(\Br)OC | 91.3 ± 0.7 | +18.4 ± 0.7 |

Start: CNN(C)[C@]1(C)[C@H](C)[C@H]1CP

| product | barrier (kcal/mol) | reaction energy (kcal/mol) |
|---|---|---|
| C=N.CN[C@]1(C)[C@H](C)[C@H]1CP | 68.0 ± 0.8 | -1.1 ± 0.8 |

Start: CC[C@H](C)[C@](O)(OC)ON

| product | barrier (kcal/mol) | reaction energy (kcal/mol) |
|---|---|---|
| CCC(C)C(=O)OC.NO | 39.8 ± 0.7 | -2.8 ± 0.7 |
| CCC(C)C(=O)ON.CO | 42.5 ± 0.7 | -0.9 ± 0.7 |
| CCCC.COC(=O)ON | 81.5 ± 0.7 | -3.5 ± 0.7 |

Start: CCC/C(=C/S)OCN

| product | barrier (kcal/mol) | reaction energy (kcal/mol) |
|---|---|---|
| C=N.CCCC(=O)CS | 35.0 ± 0.6 | +7.0 ± 0.6 |
| C=N.CCC/C(O)=C/S | 40.0 ± 0.7 | +13.1 ± 0.6 |
| CCC=C=CS.NCO | 85.7 ± 0.6 | +31.2 ± 0.6 |

Start: C[C@H]1C[C@@](O)(Cl)O1

| product | barrier (kcal/mol) | reaction energy (kcal/mol) |
|---|---|---|
| CC1CC(=O)O1.Cl | 17.4 ± 0.5 | -5.7 ± 0.5 |
| CC1C=C(O)O1.Cl | 31.8 ± 0.5 | +26.9 ± 0.5 |
| CC(O)CC(=O)Cl | 40.6 ± 0.5 | -18.2 ± 0.5 |
| CC(Cl)CC(=O)O | 49.5 ± 0.5 | -31.2 ± 0.5 |
| C=CC.O=C(O)Cl | 51.7 ± 0.5 | -1.3 ± 0.5 |

Start: N#CCc1ccc(CC(=O)O)s1

| product | barrier (kcal/mol) | reaction energy (kcal/mol) |
|---|---|---|
| N#CCC(=S)/C=C\C=C/C(=O)O | 70.4 ± 2.2 | +32.7 ± 0.8 |
| Cc1ccc(CC#N)s1.O=C=O | 74.9 ± 0.8 | -7.1 ± 0.8 |

Start: C=C=C=C(N)Br.ON1CNC1

| product | barrier (kcal/mol) | reaction energy (kcal/mol) |
|---|---|---|
| C=C(/C=C(/N)Br)ON1CNC1 | 39.7 ± 0.8 | -38.4 ± 0.8 |